Loss of hydrogen sulfide: 21 computed examples (electronic energies, gas phase; products apart; closed-shell steps only)

barrier, reaction energy in kJ/mol
OC(O)S → O=CO.S: 149 ± 1, -18 ± 1
Nc1ccc(C(O)S)cc1 → Nc1ccc(C=O)cc1.S: 154 ± 3, 25 ± 3
S[C@H]1C[C@@H](Br)CN1 → BrC1CC=NC1.S: 159 ± 2, 52 ± 2
COc1ccc(C(O)S)cc1 → COc1ccc(C=O)cc1.S: 163 ± 3, 28 ± 3
OC(S)c1cccs1 → O=Cc1cccs1.S: 163 ± 2, 26 ± 2
CSC(O)S → CSC=O.S: 164 ± 1, 10 ± 2
OC(S)c1ccco1 → O=Cc1ccco1.S: 171 ± 2, 33 ± 2
OC(S)S → O=CS.S: 178 ± 1, 17 ± 1
CCC(C)(S)N1C=NC1 → C/C=C(/C)N1C=NC1.S: 182 ± 3, 76 ± 3
N#Cc1ccc(C(O)S)cc1 → N#Cc1ccc(C=O)cc1.S: 186 ± 3, 40 ± 3
CC(=O)OC(O)S → CC(=O)OC=O.S: 188 ± 2, 36 ± 2
OC(S)OC(F)(F)F → O=COC(F)(F)F.S: 191 ± 2, 11 ± 2
C#CC(O)S → C#CC=O.S: 202 ± 1, 50 ± 1
OCCC(O)S → O=CCCO.S: 206 ± 2, 43 ± 2
OC(S)Cc1ccccc1 → O=CCc1ccccc1.S: 207 ± 3, 55 ± 3
O[C@H](S)[C@H]1CO1 → O=CC1CO1.S: 209 ± 2, 56 ± 2
OC(S)CCl → O=CCCl.S: 214 ± 1, 59 ± 1
O=C(O)CC(O)S → O=CCC(=O)O.S: 219 ± 2, 62 ± 2
COCOC(C)(C)S → C=C(C)OCOC.S: 237 ± 2, 75 ± 2
N#CCC(O)S → N#C/C=C/O.S: 268 ± 2, 73 ± 2
C/C(N)=C(\O)CCS → C=C/C(O)=C(/C)N.S: 298 ± 2, 76 ± 2